Addition: 15 computed examples (gas phase, no zero-point energy; relative to separate molecules; closed-shell steps only)

(reaction energy, barrier; kcal/mol)
C/C=C/NBO.CC(C)=NSN | C=CC(NBO)N(SN)C(C)C | +0.7 ± 0.8 | 47.0 ± 0.8
C1=NPCO1.CCNC(F)=S | CC/N=C(/F)SN1COCP1 | +14.8 ± 0.8 | 65.3 ± 0.8
C#Cc1nson(N=O)s1.C[C@@H]1C(=S)[C@H]1F | CC1=C(S/C=C/c2nson(N=O)s2)C1F | -40.7 ± 1.1 | 28.1 ± 1.1
Brc1ccncc1.C=NC1=CC1C | C=NC1=C([C@@H]2C=C(Br)CC=N2)[C@@H]1C | +5.9 ± 0.9 | 46.1 ± 1.0
CCNC(N)=S.O=C1CC=C1F | CC/N=C(/N)S[C@@H]1CC(=O)[C@H]1F | -7.9 ± 0.8 | 34.4 ± 0.8
C/C(F)=N/N.C=NC(=N)CC | CCC(=N)NCC(C)(F)N=N | -20.6 ± 0.8 | 35.9 ± 0.8
CS/C(C)=N\O.N#CSCC=O | CSC(C)(N=O)/N=C/SCC=O | +9.2 ± 0.8 | 48.1 ± 0.8
N/C=N/OCO.NC1=CSC1 | NC1=CS[C@@H]1[C@H](N)NOCO | -8.6 ± 0.8 | 36.6 ± 0.8
C=NC(=N)CC.CC(N)C1=CNO1 | C=N[C@@H](CC)N[C@]1([C@H](C)N)C=NO1 | -29.8 ± 0.9 | 30.9 ± 1.0
CP(F)CO.N=C=C=NO | CP(F)COC(N)=C=NO | -25.6 ± 0.7 | 38.4 ± 0.7
CC(O)CPO.NC1(N=O)C=N1 | C[C@@H](O)CPO[C@H]1N[C@@]1(N)N=O | -20.0 ± 0.8 | 41.1 ± 0.9
CC=C(C)C.CCOC#CBr | C=CC(C)(C)/C(=C/Br)OCC | -49.2 ± 0.8 | 30.9 ± 0.8
CN=C=C(F)Cl.N=C/C=C/CO | C[N-]C(/[NH+]=C\C=C\CO)=C(/F)Cl | +4.6 ± 3.1 | 34.9 ± 2.2
C#CC1=CCC1.C/C=C(\N)OC | C=CC(N)(OC)C(=C)C1=CCC1 | -32.5 ± 0.8 | 38.5 ± 0.8
C=C(N)C(N)O.C=NC=C=NS | N/C(O)=C(/N)CCNC=C=NS | -20.5 ± 0.9 | 28.6 ± 0.9